Calculated relative energies of isomers, kcal/mol (gas phase, no zero-point energy; best shapes found; ±0.8 kcal/mol)

| isomer | energy |
|---|---|
| C[C@H]1[C@@]2(S)CN[C@]1(NON)C2 | 0 |
| C/C=C(/C=C(/S)CN)NON | 3 |
| C[C@@H]1C(NON)=C[C@]1(S)CN | 10 |
| C[C@@H]1/C(=[NH+]\ON)C[C@]1([S-])CN | 41 |

| isomer | energy |
|---|---|
| C=C(C)CC1(O)COCC1=N | 0 |
| C=C(C)CC(O)(C#N)COC | 4 |
| C=C(C)CN=C=C(O)COC | 39 |